Calculated reaction energies (electronic energies, gas phase; products apart; closed-shell steps only; machine-learned potential, ±2 kJ/mol)

Cl/C=C(\Br)OC1CO1
→ O=CCC(Cl)C(=O)Br: ΔE -205 kJ/mol
→ C=COC(Cl)C(=O)Br: ΔE -118 kJ/mol
→ CC(=O)O/C(Br)=C/Cl: ΔE -173 kJ/mol
→ O=CCO/C(Br)=C/Cl: ΔE -69 kJ/mol
→ OCC1OC(Br)=C1Cl: ΔE -24 kJ/mol
→ O=C(Br)[C@@H](Cl)[C@H]1CO1: ΔE -102 kJ/mol
→ Cl[C@@H]1OC[C@H]2O[C@@]12Br: ΔE -86 kJ/mol
CC(F)(F)C1CCOC1
→ C=C(F)C1CCOC1.F: ΔE 105 kJ/mol
→ C=C(CCO)C(C)(F)F: ΔE 47 kJ/mol
→ C=CC(CO)C(C)(F)F: ΔE 40 kJ/mol
→ CCC(C=O)C(C)(F)F: ΔE -7 kJ/mol
→ CC(CC=O)C(C)(F)F: ΔE -13 kJ/mol
B[C@@H](C)N(C)[C@@]1(C)CO1
→ [BH3-]C/C=[N+](\C)C1(C)CO1: ΔE 34 kJ/mol
→ [BH3-]C(C)[NH+](C)C(=C)C=O: ΔE 31 kJ/mol
C[C@@]12CCO[C@]1(C)CC2
→ C=C1CCC1(C)CCO: ΔE 78 kJ/mol
→ CC1=CCC1(C)CCO: ΔE 76 kJ/mol
→ C=C(C)CCOC(=C)C: ΔE 58 kJ/mol
→ C=C[C@@]1(C)CC[C@@]1(C)O: ΔE 55 kJ/mol
→ C[C@H]1CC[C@]1(C)CC=O: ΔE 22 kJ/mol
CN(N)/C(F)=C(/N)Cl
→ CN(N)C(F)=C=N.Cl: ΔE 137 kJ/mol
CO[C@@](C)(O)[C@H](C)P
→ CC(=O)C(C)P.CO: ΔE 45 kJ/mol
→ C.COC(=O)C(C)P: ΔE -20 kJ/mol
C=C=C1C(=C)CC1=C
→ C#CC1=C(C)CC1=C: ΔE -13 kJ/mol
→ C#CCC(=C)C#CC: ΔE 23 kJ/mol
→ C=C1CC2=C1C(=C)C2: ΔE 115 kJ/mol
→ C=C[C@]12C(=C)[C@H]1C2=C: ΔE 76 kJ/mol
→ C#CCC(=C)C=C=C: ΔE 28 kJ/mol
→ C#CC(=C=C)C(=C)C: ΔE 21 kJ/mol
C=CC(=C)OC(=C)F
→ C=C=CCCC(=O)F: ΔE -75 kJ/mol
→ C=C(F)OC1=CCC1: ΔE 42 kJ/mol
→ C#CC=C.CC(=O)F: ΔE 21 kJ/mol
→ C=CC(=C)CC(=O)F: ΔE -131 kJ/mol
→ C#CF.C=CC(C)=O: ΔE 164 kJ/mol